Computed reactions, easiest found (gas phase, electronic energies; reactants and products apart; machine-learned potential)

Reactant: CC1=CCN(O)C1=O
Product: CC1=C([O-])[N+](O)=CC1
Reaction energy: 0.99 ± 0.02 eV
Barrier: 2.03 ± 0.03 eV

Reactant: CC1=CCN(O)C1=O
Product: CC1=C([O-])[NH+](O)C=C1
Reaction energy: 1.52 ± 0.02 eV
Barrier: 3.02 ± 0.02 eV

Reactant: CC1=CCN(O)C1=O
Product: CC1=CC=NC1=O.O
Reaction energy: -0.53 ± 0.03 eV
Barrier: 3.07 ± 0.03 eV

Reactant: CC1=CCN(O)C1=O
Product: CC1=C([O-])[N+](=O)C=C1.[H][H]
Reaction energy: 2.08 ± 0.02 eV
Barrier: 3.13 ± 0.02 eV

Reactant: CC1=CCN(O)C1=O
Product: CC1=C([O-])[N+](=O)CC1
Reaction energy: 1.23 ± 0.09 eV
Barrier: 3.14 ± 0.03 eV

Reactant: CC1=CCN(O)C1=O
Product: CC12CCN(O1)C2=O
Reaction energy: 1.28 ± 0.02 eV
Barrier: 3.87 ± 0.09 eV

Reactant: CC1=CCN(O)C1=O
Product: C[C@@H]1C(=O)N2C[C@H]1O2
Reaction energy: 1.54 ± 0.02 eV
Barrier: 4.25 ± 0.02 eV

Reactant: CC1=CCN(O)C1=O
Product: Cc1ccn(O)c1O
Reaction energy: 0.66 ± 0.02 eV
Barrier: 4.31 ± 0.03 eV


Reactant: CC[C@@](Cl)(NO)[C@](F)(Br)CC
Product: CC/C(=N/O)C(F)(Br)CC.Cl
Reaction energy: 0.16 ± 0.03 eV
Barrier: 1.60 ± 0.03 eV

Reactant: CC[C@@](Cl)(NO)[C@](F)(Br)CC
Product: CCC(CC)(NO)C(F)(Cl)Br
Reaction energy: 0.45 ± 0.03 eV
Barrier: 3.20 ± 0.04 eV

Reactant: CC[C@@](Cl)(NO)[C@](F)(Br)CC
Product: CC/C(Cl)=N/O.CCC(F)Br
Reaction energy: 0.33 ± 0.03 eV
Barrier: 4.24 ± 0.03 eV

Reactant: CC[C@@](Cl)(NO)[C@](F)(Br)CC
Product: CC.CCC(F)(Br)/C(Cl)=N/O
Reaction energy: 0.50 ± 0.03 eV
Barrier: 4.45 ± 0.03 eV


Reactant: N/N=C1/NOS1.NC1=CCC1=O
Product: NC1=CCC1=O.NN=C=NOS
Reaction energy: 0.43 ± 0.04 eV
Barrier: 1.47 ± 0.04 eV

Reactant: N/N=C1/NOS1.NC1=CCC1=O
Product: N/C=C/CC(=O)N1OS/C1=N\N
Reaction energy: -1.30 ± 0.04 eV
Barrier: 2.33 ± 0.04 eV


Reactant: COCC(C)(C)N(O)SC
Product: COCC(C)(C)N=O.CS
Reaction energy: 0.61 ± 0.03 eV
Barrier: 2.23 ± 0.03 eV

Reactant: COCC(C)(C)N(O)SC
Product: C=C(C)COC.CSNO
Reaction energy: 0.88 ± 0.03 eV
Barrier: 3.18 ± 0.03 eV

Reactant: COCC(C)(C)N(O)SC
Product: C=O.CSN(O)C(C)(C)C
Reaction energy: 0.33 ± 0.03 eV
Barrier: 3.84 ± 0.09 eV

Reactant: COCC(C)(C)N(O)SC
Product: CCC(C)(OC)N(O)SC
Reaction energy: -0.13 ± 0.03 eV
Barrier: 4.58 ± 0.04 eV


Reactant: C[C@@H](C#N)[C@H](N)O
Product: CC(C#N)C=O.N
Reaction energy: 0.61 ± 0.02 eV
Barrier: 1.74 ± 0.02 eV

Reactant: C[C@@H](C#N)[C@H](N)O
Product: CC(C#N)C=N.O
Reaction energy: 0.67 ± 0.02 eV
Barrier: 2.60 ± 0.02 eV

Reactant: C[C@@H](C#N)[C@H](N)O
Product: CCC#N.NC=O
Reaction energy: 0.02 ± 0.02 eV
Barrier: 2.71 ± 0.02 eV


Reactant: CC[C@@H](P)[C@H](C)/C(F)=C(\N)O
Product: CC[C@@H](P)[C@H](C)/C(F)=C(\[NH3+])[O-]
Reaction energy: 0.97 ± 0.03 eV
Barrier: 1.74 ± 0.03 eV

Reactant: CC[C@@H](P)[C@H](C)/C(F)=C(\N)O
Product: CC[C@@H](P)[C@H](C)C(F)=C=N.O
Reaction energy: 1.19 ± 0.03 eV
Barrier: 2.91 ± 0.03 eV


Reactant: Cc1ososc1C.SCC1BO1
Product: C[C@@]12BO[C@H](CS)[C@]1(C)OSOS2
Reaction energy: -2.50 ± 0.04 eV
Barrier: 0.34 ± 0.04 eV

Reactant: Cc1ososc1C.SCC1BO1
Product: C[C@@H]1OSOS[C@@]1(C)B1O[C@H]1CS
Reaction energy: -1.27 ± 0.04 eV
Barrier: 1.15 ± 0.05 eV

Reactant: Cc1ososc1C.SCC1BO1
Product: Cc1ososc1CBOCCS
Reaction energy: -1.71 ± 0.04 eV
Barrier: 1.56 ± 0.04 eV


Reactant: C#C/C(=C/O)C(=C)N=O
Product: C#C/C(C=O)=C(/C)N=O
Reaction energy: -0.16 ± 0.09 eV
Barrier: 1.31 ± 0.03 eV

Reactant: C#C/C(=C/O)C(=C)N=O
Product: C#CC(C=O)C(=C)N=O
Reaction energy: 0.01 ± 0.03 eV
Barrier: 1.64 ± 0.09 eV